Isomers by computed energy, kcal/mol (electronic energies, gas phase; best shapes found; ±0.6 kcal/mol)

| isomer | energy |
|---|---|
| CP1COC1 | 0.0 |
| C=PCOC | 7.7 |
| C=P(=C)CO | 28.0 |

| isomer | energy |
|---|---|
| C=CC(=O)NC(=O)CCN | 0.0 |
| NCCC1=NC(=O)CCO1 | 1.2 |
| NCCC1=NC(O)=CCO1 | 13.8 |
| O=C(CCO)/N=C1/CCN1 | 14.9 |

| isomer | energy |
|---|---|
| CC(Cl)O/N=C/N=N | 0.0 |
| N=N/C=N/OCCCl | 5.4 |
| NN=C=NOCCCl | 16.6 |

| isomer | energy |
|---|---|
| C=C(C)n1ccnn1 | 0.0 |
| C/C=C/n1ccnn1 | 1.5 |
| C=CCn1ccnn1 | 4.7 |
| c1cnn(C2CC2)n1 | 6.3 |
| c1cn(C2CC2)nn1 | 11.0 |
| C=CCC1C=NN=N1 | 25.6 |
| C1=NN=NC1C1CC1 | 31.3 |